Lowest calculated barriers found (electronic energies, gas phase; ±0.02 eV)

Reactant: C#CP(/C=N\O)CC
Product: CCP1(/C=N\O)=C=C1
Barrier: 2.03 eV
Reaction energy: +1.78 eV